Calculated relative energies of isomers, kcal/mol (gas phase, electronic energies; best shapes found)

| isomer | energy |
|---|---|
| N=C(C=O)C(=C=O)OCCl | 0.0 |
| O=C=C(OCCl)C1=CON1 | 62.6 ± 0.7 |
| O=C1C(OCCl)=C2NOC12 | 85.7 ± 0.7 |
| O=C=C(OCCl)C1[C]ON1 | 102.1 ± 0.7 |

| isomer | energy |
|---|---|
| C/C(O)=C(/C)NC=O | 0.0 |
| C/C(=N\C=O)C(C)O | 5.2 ± 0.6 |
| C[C@H]1O[C@@]1(C)NC=O | 9.4 ± 0.6 |
| C=C(/N=C\O)C(C)O | 13.7 ± 0.6 |
| C[C@]1(/N=C\O)C[C@@H]1O | 26.4 ± 0.6 |

| isomer | energy |
|---|---|
| B/C=C\CC(=C)C=C | 0.0 |
| B[C@H]1CC=C2CC[C@@H]21 | 5.6 ± 0.6 |
| B/C=C\CC1=CCC1 | 9.4 ± 0.6 |
| BC[C@H]1C[C@@]12C=CC2 | 23.1 ± 0.6 |
| BC[C@H]1CC2=CC[C@H]21 | 41.4 ± 0.6 |

| isomer | energy |
|---|---|
| CNCC1[BH2-][NH2+]1 | 0.0 |
| BC(N)CNC | 16.6 ± 0.4 |
| [BH3-]C(N)/C=[NH+]/C | 20.3 ± 0.4 |
| CN[C@H]1[BH2-][C@H]1[NH3+] | 32.4 ± 0.4 |

| isomer | energy |
|---|---|
| C[C@@H](COO)[C@@H](O)N=O | 0.0 |
| C[C@H]1COON(O)[C@@H]1O | 2.5 ± 0.6 |
| C[C@@H](C[O-])[C@@H](O)[N+](=O)O | 12.8 ± 2.1 |

| isomer | energy |
|---|---|
| CC(=N)/N=C/ON | 0.0 |
| CN=C=NCON | 17.5 ± 0.5 |
| C=NC(=N)CON | 17.6 ± 0.5 |
| NOC/N=C1\CN1 | 41.7 ± 0.5 |